[1,4] hydrogen shift, calculated (electronic energies, gas phase; closed-shell steps only)

(barrier, reaction energy; kcal/mol)
- CSC(=O)/C=C/[O-] → [CH2-]SC(=O)CC=O: 45 ± 1, +42 ± 1
- CC(=O)NCC(=N)[O-] → C/C([O-])=N/CC(N)=O: 10 ± 1, -1 ± 1
- CN(N)C=C=N → C[N+](=N)[CH-]C=N: 31 ± 1, -6 ± 1
- N=NC1=[C-][NH+]=CC1F → [N-]=NC1=C[NH+]=CC1F: 27 ± 2, -28 ± 2
- CCOC#CCCCl → C/C=[O+]\[C-]=C\CCCl: 66 ± 1, +38 ± 1
- C#CN(S)C(C)(C)N → C=C=[N+]([S-])C(C)(C)N: 40 ± 1, -3 ± 1